Easiest reactions found, calculated (electronic energies, gas phase; products apart; closed-shell steps only)

# C#CCCC(Cl)C#CC
- C#CC=C.CC=C=CCl: activation energy 247 ± 3 kJ/mol, ΔE +116 ± 3 kJ/mol

* * *

# C#CCCCCl
- C=C=C.C=CCl: activation energy 256 ± 2 kJ/mol, ΔE +111 ± 2 kJ/mol
- C#CCC=C.Cl: activation energy 264 ± 2 kJ/mol, ΔE +84 ± 2 kJ/mol
- C#CCC(C)Cl: activation energy 315 ± 2 kJ/mol, ΔE -8 ± 2 kJ/mol
- C#CC1CC1.Cl: activation energy 332 ± 2 kJ/mol, ΔE +105 ± 2 kJ/mol
- ClC=C1CCC1: activation energy 371 ± 9 kJ/mol, ΔE -26 ± 2 kJ/mol
- C=C1CC1CCl: activation energy 433 ± 2 kJ/mol, ΔE +22 ± 2 kJ/mol
- C#C.C=CCCl: activation energy 477 ± 2 kJ/mol, ΔE +124 ± 2 kJ/mol

* * *

# O=CCCCCl
- C=CCC=O.Cl: activation energy 256 ± 2 kJ/mol, ΔE +87 ± 2 kJ/mol
- C=CCl.C=CO: activation energy 274 ± 2 kJ/mol, ΔE +147 ± 2 kJ/mol
- ClC1CCCO1: activation energy 280 ± 2 kJ/mol, ΔE -6 ± 2 kJ/mol
- O/C=C/CCCl: activation energy 294 ± 2 kJ/mol, ΔE +38 ± 2 kJ/mol
- CC(Cl)CC=O: activation energy 317 ± 2 kJ/mol, ΔE -4 ± 2 kJ/mol
- CCCC(=O)Cl: activation energy 325 ± 2 kJ/mol, ΔE -47 ± 2 kJ/mol
- Cl.O=CC1CC1: activation energy 330 ± 2 kJ/mol, ΔE +96 ± 2 kJ/mol
- C=CCCl.C=O: activation energy 336 ± 2 kJ/mol, ΔE +140 ± 2 kJ/mol
- C=C=O.CCCl: activation energy 372 ± 2 kJ/mol, ΔE +91 ± 2 kJ/mol
- O[C@@H]1CC[C@H]1Cl: activation energy 382 ± 2 kJ/mol, ΔE +49 ± 2 kJ/mol
- C=CC=O.CCl: activation energy 442 ± 2 kJ/mol, ΔE +102 ± 2 kJ/mol

* * *

# ClCCCC(Cl)c1cccs1
- Cl.ClCC/C=C/c1cccs1: activation energy 201 ± 3 kJ/mol, ΔE +62 ± 3 kJ/mol
- C=CCCl.Cl/C=C1\CC=CS1: activation energy 303 ± 3 kJ/mol, ΔE +190 ± 3 kJ/mol
- ClCC[C@@H]1[C@@H](Cl)[C@]12C=CCS2: activation energy 376 ± 3 kJ/mol, ΔE +129 ± 3 kJ/mol
- ClCCC/C(Cl)=C1/C=CCS1: activation energy 391 ± 3 kJ/mol, ΔE +55 ± 3 kJ/mol
- Cl[C@@H]1CC[C@@H](Cl)[C@@H]2C=C[C@@H]1S2: activation energy 404 ± 3 kJ/mol, ΔE +306 ± 3 kJ/mol
- S/C=C\C=C=C(Cl)CCCCl: activation energy 404 ± 3 kJ/mol, ΔE +205 ± 3 kJ/mol